Lowest calculated barriers found (gas phase, no zero-point energy; products apart)

C[C@@]1(Br)C[C@H]1N=O

| product | reaction energy (eV) | barrier (eV) |
|---|---|---|
| C=C(Br)C/C=N/O | -0.83 ± 0.02 | 2.00 ± 0.02 |
| C[C@]1(N=O)C[C@@H]1Br | -0.06 ± 0.02 | 2.72 ± 0.09 |
| C/C(Br)=C\CN=O | -0.18 ± 0.02 | 2.83 ± 0.09 |
| Br.C=C1CC1N=O | 1.35 ± 0.02 | 2.91 ± 0.02 |